Loss of isocyanic acid, calculated barrier and reaction energy (gas phase, electronic energies; products apart; closed-shell steps only; ±3 kJ/mol)

barrier, reaction energy in kJ/mol
- CC[C@@H](O)O[C@H](O)OC#N → CCC(O)OC=O.N=C=O: 41, -90
- CC(S)(C=O)OC#N → C=C(S)C=O.N=C=O: 98, -60
- CC(S)(C=O)OC#N → CC(=S)C=O.N=C=O: 113, -59
- CC(S)(C=O)OC#N → CC(S)=C=O.N=C=O: 186, -43
- CC(O)C(=O)C(=S)C(N)=O → CC(O)C(O)=C=S.N=C=O: 230, +140
- CCC#CC#CCSN=C=O → CCC#CC#CC=S.N=C=O: 261, +20
- C=C(N=C=O)C(C)C → C=C=C(C)C.N=C=O: 357, +131
- CC(O)C(=O)C(=S)C(N)=O → CC(O)C(=O)C=S.N=C=O: 358, +73